Computed barriers for different R in [R]c1cc(B(O)O)[nH]n1 ([1,5] hydrogen shift) (electronic energies, gas phase; closed-shell steps only; lowest routes found; from a machine-learned potential, ±3 kJ/mol)

R = hydroxy: OB(O)c1cc(O)n[nH]1 → OB(O)c1cc(O)[nH]n1

| R | barrier (kJ/mol) | reaction energy (kJ/mol) |
|---|---|---|
| H | 226 | 11 |
| methyl | 229 | 11 |
| hydroxy | 231 | 15 |
| bromo | 238 | 16 |
| cyano | 243 | 5 |